Isomers by computed energy, kcal/mol (electronic energies, gas phase; best shapes found; from a machine-learned potential)

CO[C@](C)(S)[C@@H]1CSC[C@H]1C < CO[C@](C)(S)[C@@H]1CSC1(C)C < C=C(C)[C@@H](CS)[C@@](C)(S)OC
0.0, 12.9 ± 0.8, 17.7 ± 0.8

CNC(=C=S)C(=O)F < CNC(=C=O)C(F)=S < CNC1=C(F)SC1=O < CN1SC(F)=C1C=O < CN1C(=O)/C1=C(\F)S
0.0, 7.2 ± 0.6, 10.7 ± 0.6, 31.4 ± 0.6, 39.7 ± 0.6

NC(=S)/C=C(/OP)C1CO1 < NC(S)(C#COP)CC=O < NC(S)=C=C(OP)C1CO1 < [NH2+]=C(S)/C=C(/O[PH-])C1CO1 < [NH3+]C([S-])=C=C(OP)C1CO1
0.0, 23.9 ± 0.7, 28.6 ± 0.7, 33.5 ± 2.1, 51.8 ± 0.7

CC#Cc1cc(C)ns1 < C=C1C=C(C#CC)SN1 < C=C1CC(C#CC)=S=N1 < CC#CC(=S)C1CC1=N < CC#CC(=S)/C=C1/CN1
0.0, 29.8 ± 0.6, 45.9 ± 0.6, 54.0 ± 0.6, 57.3 ± 0.6

N=CC=C=C=CC(N)O < N/C=C/C=C=C/C=N/O < N/C=C/C#C/C=C\NO < N=CC=C=C/C=C\NO < NC1CC1=C=C/C=N/O < [NH2+]=CC=C=C/C=C\[N-]O
0.0, 13.4 ± 0.6, 23.9 ± 0.6, 25.6 ± 0.6, 40.1 ± 0.6, 55.4 ± 2.1

CN1CC(C)(C)[SiH](O)O1 < C[SiH](O)C(C)(C)/C=N/O < C[SiH](O)C(C)(C)CN=O < CC(C)C[N+](=O)[SiH](C)[O-] < C[SiH]1ON(O)CC1(C)C
0.0, 19.7 ± 0.6, 34.7 ± 0.6, 53.3 ± 0.6, 55.6 ± 0.6

C=Cc1cocc1C=N < C=CC1C(=O)C=C1C=N < N=CC1=CC2OCC=C12 < C/C=C1\C(=C=N)[C@@H]2O[C@H]12 < C=CC1=C(C=N)[C@@H]2O[C@H]12 < C=CC1=C[C@H]2O[C@@]12C=N
0.0, 20.2 ± 0.7, 47.4 ± 0.7, 59.0 ± 0.7, 59.1 ± 0.7, 65.2 ± 0.7

C=C[C@@]1(C)O[C@H]1C < C=C=C(C)C(C)O < CC1=C(CO)C1C
0.0, 3.1 ± 0.3, 22.5 ± 0.3

C/C=C\C1=COC(C#N)S1 < C/C=C/C=C/OC(=S)C#N < C\C=C/C(=C/[O-])/[S+]=C\C#N < C[C@@H]1C=C=CO[C@@H](C#N)S1 < C[C@@H]1C=C=CO[C@]2(C=N2)S1
0.0, 4.4 ± 0.7, 18.6 ± 0.7, 26.8 ± 0.7, 61.4 ± 0.7

C=C(Cl)CC1=C(C)CCC1 < CC1=CCC[C@@]12C[C@]2(C)Cl < C=C(Cl)C[C@@H]1[C@H]2CC[C@]21C
0.0, 8.3 ± 0.7, 32.1 ± 0.7